Calculated relative energies of isomers, kcal/mol (gas phase, no zero-point energy; best shapes found; machine-learned potential)

| isomer | energy |
|---|---|
| COB1COCC1N | 0.0 |
| COCC1NB1OC | 15.4 ± 0.6 |
| CO[B-]1=C(N)C[OH+]C1 | 62.9 ± 0.6 |

| isomer | energy |
|---|---|
| C[C@H]1CN[C@H](C/C(N)=C/S)C1 | 0.0 |
| C[C@H]1CN[C@H](CC(=N)CS)C1 | 0.8 ± 0.8 |
| C=NC(CCC)C/C(N)=C/S | 11.9 ± 0.8 |

| isomer | energy |
|---|---|
| C#C/C(=C/O)OC=O | 0.0 |
| O=COC#C/C=C\O | 4.7 ± 0.3 |
| O=COC#C/C=C/O | 9.6 ± 0.3 |
| O=CO[C]C1=CC1O | 66.5 ± 0.3 |

| isomer | energy |
|---|---|
| C/N=C1/NC[C@@]2(C)O[C@@]12C | 0.0 |
| CC(=O)C(C)(CN)C1=NC1 | 15.3 ± 0.7 |
| C=C(C1=NC1)C(C)(O)CN | 21.9 ± 0.7 |
| C/C(=C\N)C(C)(O)C1=NC1 | 24.9 ± 0.7 |
| C[C@]1(CN)O[C@@]1(C)C1=NC1 | 37.5 ± 0.7 |

| isomer | energy |
|---|---|
| C[C@H]1CC[C@](C)(O)C1 | 0.0 |
| CC(=O)CCC(C)C | 2.1 ± 0.3 |
| C[C@H]1CC[C@H](C)C1O | 3.0 ± 0.3 |
| C=C(O)CC(C)CC | 13.6 ± 0.3 |

| isomer | energy |
|---|---|
| O=C(O)NC=S | 0.0 |
| N=CSC(=O)O | 12.1 ± 0.4 |
| O=C(O)/N=C/S | 13.7 ± 0.4 |
| OC(O)=NC=S | 14.5 ± 0.4 |

| isomer | energy |
|---|---|
| COC1=CN=CC=C(Cl)C1 | 0.0 |
| ClC1CC=NC2=C(C1)OC2 | 7.6 ± 0.7 |
| COC1=C=NC=CC(Cl)C1 | 34.5 ± 0.7 |
| C=C(OC)C1=NC1/C=C/Cl | 38.4 ± 0.7 |
| COC1C#[N+][CH-]C=C(Cl)C1 | 42.9 ± 0.7 |
| C=C(C#[N+][CH-]/C=C/Cl)OC | 45.8 ± 0.7 |

| isomer | energy |
|---|---|
| C[C@]12N[C@H](CC1=O)C(=O)S2 | 0.0 |
| C=C(O)C1(C)N=CC(=O)S1 | 18.8 ± 0.7 |
| C=C1O[C@H]2N[C@]1(C)SC2=O | 21.8 ± 0.7 |
| C=C1OC(=O)C=NC1(C)S | 27.3 ± 0.7 |
| C=C1O[C@]2(O)C=N[C@@]1(C)S2 | 37.0 ± 0.7 |
| CC1=C(O)COC(=S)C=N1 | 40.3 ± 0.7 |

| isomer | energy |
|---|---|
| CC(O)(Br)/C(CF)=C1\C=CC1 | 0.0 |
| C=CC=C=C(CF)C(C)(O)Br | 1.9 ± 0.8 |
| O[C@]1(Br)C[C@@]1(CF)C1=CCC1 | 12.3 ± 0.8 |
| C[C@](O)(Br)[C@@H](CF)C1=CC=C1 | 35.6 ± 0.8 |

| isomer | energy |
|---|---|
| C=C1CN(C)C(F)C1=O | 0.0 |
| CN1[C@H]2C[C@H]2C(=O)[C@H]1F | 7.7 ± 0.6 |
| C[N+]1=CCCC([O-])=C1F | 19.4 ± 0.6 |
| CN1C(F)=C(O)[C@@H]2C[C@@H]21 | 24.8 ± 0.6 |